Computed activation energies (electronic energies, gas phase; ±0.6 kcal/mol)

C/[N+](=[CH:1]/C)[B-:2](F)(F)[F:3] → CN([CH:1](C)[F:3])[B:2](F)F ([1,3] shift of a group): broken B2–F3; formed C1–F3; activation energy 46.5 kcal/mol

F[B-](F)(F)/[N+](=C\[CH3:2])[CH3:1] → F[B-](F)(F)[N+](C=[CH2:2])=[CH2:1].[H:3][H:4] (loss of hydrogen): broken C1–H3, C2–H4; formed H3–H4; activation energy 89.2 kcal/mol

C/C=[N+:1](/[CH3:2])[B-:3](F)(F)[F:4] → C/C=[N:1]\[B:3](F)F.[CH3:2][F:4] (loss of fluoromethane): broken N1–C2, B3–F4; formed C2–F4; activation energy 90.1 kcal/mol